[1,2] shift of a group, calculated (gas phase, no zero-point energy; closed-shell steps only; machine-learned potential)

barrier in kcal/mol
FC1=C2NNC1O2>>F[C@@]12[C]NN[C@@H]1O2  1.2 ± 2.1
C/N=C(/COC)SN>>C/N=C(/COC)[NH2+][S-]  48.4 ± 0.6
C#CC1COB(S)SS1>>C#CC1COB(S)S1=S  52.1 ± 2.1
COC#CPC>>C[PH]#CC(C)=O  59.8 ± 0.5
SC1=NOCC1>>SN1[C]CCO1  77.9 ± 0.5
FC(F)(F)C1=NOCC1>>FC(F)(F)N1[C]CCO1  92.5 ± 0.7